Calculated reactions and barriers (gas phase, electronic energies; reactants and products apart; closed-shell steps only; from a machine-learned potential, ±0.4 kcal/mol)

C=C=[CH:1]N.C[NH:2]C → C=[C-][CH:1](N)[NH+:2](C)C (addition): formed C1-N2; barrier 38.4 kcal/mol   ΔE = +26.3 kcal/mol

CCC[CH:1](CC)[CH2:2][OH:3] → CCC[C:1](CC)=[CH2:2].[OH2:3] (loss of water): broken C1-H4, C2-O3; formed O3-H4; barrier 72.1 kcal/mol   ΔE = +8.8 kcal/mol

CCC[CH:1](CC)[CH2:2][OH:3] → CCC[CH2:1]CC.[CH2:2]=[O:3] (loss of formaldehyde): broken C1-C2, O3-H4; formed C1-H4; barrier 91.1 kcal/mol   ΔE = +18.1 kcal/mol

CCC(CC[CH3:1])[CH2:2][OH:3] → CCC1CC[CH2:1][CH2:2]1.[OH2:3] (loss of water): broken C1-H4, C2-O3; formed C1-C2, O3-H4; barrier 103.1 kcal/mol   ΔE = -4.6 kcal/mol

CCC[CH:1]([CH2:2]C)[CH2:3][OH:4] → CCC[CH:1]([CH2:3][CH2:2]C)[OH:4] (rearrangement): broken C1-C2, C3-O4; formed C1-O4, C2-C3; barrier 104.1 kcal/mol   ΔE = -3.2 kcal/mol

COC[CH:1]([CH2:2]C(C)=[CH2:4])[OH:3] → CC(=[CH2:2])[CH3:4].COC[CH:1]=[O:3] (fragmentation): broken C1-C2, O3-H5; formed C4-H5; barrier 44.0 kcal/mol   ΔE = +17.1 kcal/mol

C=C(C)C[CH:1]([OH:2])[CH2:3]OC → C=C(C)C/[CH:1]=[CH:3]/OC.[OH2:2] (loss of water): broken C1-O2, C3-H4; formed O2-H4; barrier 75.0 kcal/mol   ΔE = +13.4 kcal/mol

COCC(C[C:2](C)=[CH2:3])[OH:1] → COC[C@@H]1C[C@H:2](C)[CH2:3][O:1]1 (rearrangement): broken O1-H4; formed O1-C3, C2-H4; barrier 79.0 kcal/mol   ΔE = -5.9 kcal/mol

COCC(C[C:2](C)=[CH2:3])[OH:1] → COC[C@@H]1C[C@@H:2](C)[CH2:3][O:1]1 (rearrangement): broken O1-H4; formed O1-C3, C2-H4; barrier 80.2 kcal/mol   ΔE = -6.1 kcal/mol